Isomers by computed energy, kJ/mol (electronic energies, gas phase; best shapes found; ±2 kJ/mol)

N#CC1=CCCC=C1  0
N#CC1C=CCC=C1  16
N#C[C@@H]1[C@H]2C=CC[C@@H]12  51
C1=CC2(C=CC1)C=N2  170

---

CC1=NCC1=C=S  0
C=NC(C)=C=C=S  20
C=NC(=C)C#CS  51
CC1=NCSC#C1  90
C/N=C1\CC1=C=S  100